Isomers, calculated energies in kcal/mol (gas phase, electronic energies; best shapes found; from a machine-learned potential, ±0.5 kcal/mol)

| isomer | energy |
|---|---|
| C=C=C(C)/C(=C/O)CO | 0 |
| C=C(CO)C(C)=C=CO | 4 |
| C#CC(C)=C(CO)CO | 8 |
| C#C[C@@]1(C)[C@@H](CO)[C@H]1O | 15 |
| CC1=C=COCC1CO | 21 |

| isomer | energy |
|---|---|
| CC[C@@]1(C)OC(=O)C[C@@H]1C | 0 |
| C[C@H]1CC(=O)CC[C@@]1(C)O | 8 |
| CCC(=O)CC(C)C(C)=O | 13 |
| CCCC(=O)CCC(C)=O | 14 |
| CC[C@@](C)(O)[C@@H](C)C=C=O | 34 |
| C=C[C@@](C)(O)[C@@H](C)CC=O | 37 |